Lowest calculated barriers found (gas phase, no zero-point energy; products apart; ±0.7 kcal/mol)

Reactant: COC1(C(=O)Br)CC(=O)N1
Product: COC1(Br)CC(=O)N1.[C-]#[O+]
Barrier: 38.5 kcal/mol
Reaction energy: 5.4 kcal/mol

Reactant: COC1(C(=O)Br)CC(=O)N1
Product: C=O.O=C1C/C(=C(\O)Br)N1
Barrier: 62.3 kcal/mol
Reaction energy: 33.1 kcal/mol

Reactant: COC1(C(=O)Br)CC(=O)N1
Product: CO.O=C1CC(C(=O)Br)=N1
Barrier: 63.6 kcal/mol
Reaction energy: 34.1 kcal/mol

Reactant: COC1(C(=O)Br)CC(=O)N1
Product: COC1(C(=O)Br)CC(O)=N1
Barrier: 65.1 kcal/mol
Reaction energy: 16.1 kcal/mol

Reactant: COC1(C(=O)Br)CC(=O)N1
Product: COC1(Br)NC(=O)CC1=O
Barrier: 68.9 kcal/mol
Reaction energy: -15.5 kcal/mol

Reactant: COC1(C(=O)Br)CC(=O)N1
Product: COC(C)(N=C=O)C(=O)Br
Barrier: 101.3 kcal/mol
Reaction energy: -8.5 kcal/mol